Reactions found by calculation (gas phase, electronic energies; reactants and products apart; machine-learned potential, ±0.5 kcal/mol)

CCC(Cl)CC/[N:1]=C(\C)[NH2:2]>>CCC(Cl)CC[NH:1]C(C)=[NH:2]
broken N2–H3; formed N1–H3
barrier 46.5 kcal/mol   reaction energy -1.4 kcal/mol

---

C#C[c:1]1cc[c:2](OC)cc1.CO[CH:4]=[CH2:3]>>C#C[C@@:1]12C=C[C@@:2](OC)(C=C1)[C@H:4](OC)[CH2:3]2
formed C1–C3, C2–C4
barrier 42.6 kcal/mol   reaction energy +10.4 kcal/mol

---

C=[C:1]=CN(O)C=[CH2:2]>>C=[C:1]1[CH-][N+](O)=C[CH2:2]1
formed C1–C2
barrier 26.8 kcal/mol   reaction energy -3.9 kcal/mol

O[N:3](C=[CH2:4])[CH:2]=C=[CH2:1]>>O/[N:3]=C/[CH2:4][CH2:1]C#[CH:2]
broken C2–N3; formed C1–C4
barrier 29.2 kcal/mol   reaction energy -17.7 kcal/mol

O[N:3](C=[CH2:4])[CH:2]=C=[CH2:1]>>O/[N:3]=C\[CH2:4][CH2:1]C#[CH:2]
broken C2–N3; formed C1–C4
barrier 35.5 kcal/mol   reaction energy -17.4 kcal/mol

C=[C:1]=[CH:2]N(O)[CH:3]=[CH2:4]>>C=[C:1]1[C@@H:2]2N(O)[C@@H:3]2[CH2:4]1
formed C1–C4, C2–C3
barrier 39.2 kcal/mol   reaction energy +1.4 kcal/mol

ON([CH:2]=C=[CH2:1])[CH:3]=[CH2:4]>>ON1[C@@H:2](C#[CH:1])[C@H:3]1[CH3:4]
broken C1–H5; formed C2–C3, C4–H5
barrier 47.6 kcal/mol   reaction energy +3.1 kcal/mol

---

C/C(=C(\N)[SH:1])[CH:2](C)[OH:3]>>C/C(C(N)=[S:1])=[CH:2]\C.[OH2:3]
broken S1–H4, C2–O3; formed O3–H4
barrier 23.9 kcal/mol   reaction energy -4.0 kcal/mol

C/C(=C(\[NH2:1])[SH:2])C(C)O>>C/C(=C(\[NH3+:1])[S-:2])C(C)O
broken S2–H3; formed N1–H3
barrier 32.8 kcal/mol   reaction energy +20.1 kcal/mol

C/C(C(C)O)=[C:1](\[NH2:2])[SH:3]>>CC(C(C)O)=[C:1]=[NH:2].[SH2:3]
broken C1–S3, N2–H4; formed S3–H4
barrier 68.1 kcal/mol   reaction energy +26.7 kcal/mol